Isomers, calculated energies in kJ/mol (gas phase, electronic energies; best shapes found; from a machine-learned potential)

CC1CNC(N)=C1C#N < CC(C)=C(C#N)C(=N)N < C=C(C)C(C#N)C(=N)N < CC1CNC(=N)C1=C=N < CC1C[NH2+]C(=N)[C-]1C#N
0, 24 ± 3, 46 ± 3, 94 ± 3, 139 ± 3

---

C=C1N=C(N(C)N)S1 < C#CNC(=S)N(C)N < C#C/N=C(/S)N(C)N < CN(N)C(=S)N1C=C1
0, 54 ± 2, 99 ± 2, 226 ± 2

---

C[BH2-][SH+]CS(C)=O < C[BH2-]SC[S+](C)O < C[BH2-][SH+][CH-][S+](C)O < [CH2-][S+](O)C[SH+][BH2-]C
0, 12 ± 2, 89 ± 2, 124 ± 2

---

C=C(/C=C(\C)CCl)PCC < C=C(CCl)C/C(C)=P\CC < C=C(/C=C(/C)PCC)CCl < CC/P=C(\C)[C@H]1C[C@@H]1CCl
0, 3 ± 3, 5 ± 3, 25 ± 3

---

C=C/C=C/CC(=O)O < C=C[C@H]1C[C@H]1C(=O)O < O=C(O)C[C@@H]1[C@@H]2C[C@H]12 < OC(O)=C[C@@H]1[C@@H]2C[C@H]12
0, 29 ± 1, 115 ± 1, 207 ± 1

---

O=C(O)C1=CBON1 < O=CC1=NOBC1O < O=C=C1NOBC1O < N=C(C#[O+])C(O)[BH-]=O < O=C=CNOBC=O < O=CBONC#CO
0, 134 ± 2, 209 ± 2, 229 ± 3, 259 ± 3, 399 ± 2

---

CC[C@]1(CN)S[C@H]1OC < CCC(=S)C(CN)OC < C/C=C(\CN)C(S)OC < CCC(C=S)(CN)OC < C/C=C(/CN)C(S)OC
0, 22 ± 3, 36 ± 3, 37 ± 3, 38 ± 3

---

N[C@H]1CC(=C=CCl)S[C@H]1S < NC(C=S)CC(=S)/C=C/Cl < NCCC(=C=CCl)SC=S < NC(C=S)CC(S)=C=CCl
0, 4 ± 3, 68 ± 3, 77 ± 3

---

C#CCC1C=C(N(C)C)C1 < CN(C)[C@H]1[C@@H]2C=C3C[C@H]3[C@@H]21 < C=C1C[C@H]2[C@@H]3[C@@H](N(C)C)[C@@]132 < C#CC[C@H]1[C@H]2[C@@H]1[C@@H]2N(C)C
0, 96 ± 3, 102 ± 3, 105 ± 3

---

O=C/C=C/C=C/Br < O=C[C@@H]1[C@@H]2[C@@H](Br)[C@H]12 < O/C=C1/[C@H]2[C@H](Br)[C@@H]12
0, 119 ± 2, 191 ± 2